Computed reactant, transition state and product (gas phase, electronic energies; ±2 kJ/mol)

C1=COC=C[SiH2]C1 → C#C.C1=CO[SiH2]C1 (loss of acetylene)

Start (Å)
C -0.5 1.4 0.5
C -0.7 0.6 1.5
O 0.1 -0.5 1.9
C 0.4 -1.5 1.1
C 0.3 -1.6 -0.3
Si 0.1 -0.3 -1.5
C 0.5 1.3 -0.6
H -1.2 2.2 0.4
H -1.4 0.8 2.2
H 0.7 -2.3 1.7
H 0.6 -2.6 -0.6
H -1.3 -0.2 -2.1
H 1.0 -0.6 -2.7
H 0.6 2.2 -1.2
H 1.5 1.2 -0.2

Saddle point (Å), 222 kJ/mol above the start
C -0.3 1.8 0.6
C -0.4 0.7 1.4
O 0.3 -0.4 0.8
C -0.1 -2.1 0.8
C 0.1 -2.3 -0.5
Si 0.4 -0.2 -0.9
C 0.4 1.7 -0.7
H -0.8 2.7 1.0
H -0.8 0.6 2.4
H -0.4 -2.3 1.8
H 0.1 -3.2 -1.1
H -0.8 -0.4 -1.8
H 1.7 -0.5 -1.6
H -0.1 2.2 -1.5
H 1.4 2.1 -0.5

Product (Å), 43 kJ/mol from the start
C -0.1 2.3 0.9
C -0.4 1.1 1.5
O -0.2 -0.1 0.8
C -0.1 -3.2 0.2
C 0.1 -4.1 -0.6
Si 0.3 0.3 -0.8
C 0.3 2.2 -0.6
H -0.2 3.2 1.4
H -0.7 1.0 2.5
H -0.3 -2.3 0.8
H 0.3 -4.9 -1.2
H -0.7 -0.2 -1.7
H 1.6 -0.3 -1.1
H -0.4 2.7 -1.2
H 1.3 2.6 -0.7

Bond lengths, start to saddle to product (Å; atoms in order): O3-C4 1.36, 1.80, 3.17; C5-Si6 1.84, 2.19, 4.43; O3-Si6 3.43, 1.79, 1.68